Ring opening, calculated barrier (gas phase, electronic energies)

barrier in kcal/mol
CC1=CC(C)(C)C1P>>CC(C)=C/C(C)=C\P  36.4 ± 0.6
FC1=C(Cl)NCN1>>C=[NH+][C-](F)C(=N)Cl  43.0 ± 0.5
C1=CCON=C1>>C=C/C=C\N=O  32.6 ± 0.4
CCN1OCC1(N)F>>CC[N-]OCC(=[NH2+])F  52.6 ± 2.1
C#CO[C@H](Cl)[C@@H]1CN1>>C#COC(Cl)/C=[NH+]/[CH2-]  49.2 ± 0.6
C#C[C@]1(O)N=C[C@H]1SN=C>>C#C/C(O)=N/C=C/SN=C  30.8 ± 0.7